Lowest calculated barriers found (electronic energies, gas phase; from a machine-learned potential, ±0.6 kcal/mol)

reaction, reaction energy, barrier (kcal/mol)
C[C@]12OC(Cl)=N[C@@H](F)[C@H]1O2 -> CC(=O)[C@@H]1OC(Cl)=N[C@H]1F | -17.3 | 54.9
C[C@]12OC(Cl)=N[C@@H](F)[C@H]1O2 -> C[C@H]1OC(Cl)=N[C@@H](F)C1=O | -10.2 | 60.6
C[C@]12OC(Cl)=N[C@@H](F)[C@H]1O2 -> C=C1OC(Cl)=N[C@@H](F)[C@H]1O | -4.5 | 63.2
CO[C]C1=CC1Cl -> COC#C/C=C/Cl | -50.0 | 6.4
CO[C]C1=CC1Cl -> COC(Cl)=C1C=C1 | -30.1 | 26.1
CO[C]C1=CC1Cl -> COC1=C2[C@H]1[C@H]2Cl | -18.3 | 36.1
CO[C]C1=CC1Cl -> Cl[C@H]1C=C1[C@@H]1CO1 | -38.8 | 38.9
CO[C]C1=CC1Cl -> CO[C@@H]1C2=C1[C@@H]2Cl | +5.5 | 69.2
CC(=S)C1=C(C)C(C)N1 -> C/C=C(\C)C(=N)C(C)=S | -11.1 | 30.4
CC(=S)C1=C(C)C(C)N1 -> C/C=C(/C)C(=N)C(C)=S | -10.7 | 35.0